Computed reactant, transition state and product (gas phase, electronic energies; ±1.3 kcal/mol)

C[C@]1(S)ON(P)[C@@H]1Cl → C[C@@]([O-])(S)[C@@H](Cl)[N+]#[PH2] (ring opening)

Reactant (Å):
C -0.9 -1.7 -0.1
C -0.7 -0.2 -0.1
S -2.3 0.7 0.0
O 0.2 0.3 -1.1
N 1.3 0.4 -0.1
P 2.4 1.7 -0.3
C 0.3 0.4 0.9
Cl 0.7 -0.6 2.3
H -1.4 -2.0 0.7
H 0.1 -2.1 -0.1
H -1.4 -1.9 -1.1
H -3.0 -0.2 -0.6
H 1.4 2.7 -0.7
H 2.8 1.4 -1.6
H 0.1 1.4 1.3

Transition state (Å), 25.9 kcal/mol above it:
C -0.8 -1.6 -0.3
C -0.8 -0.1 -0.2
S -2.5 0.6 0.2
O -0.6 0.5 -1.4
N 1.5 0.3 -0.1
P 2.6 1.4 0.0
C 0.3 0.5 0.7
Cl 0.4 -0.3 2.3
H -1.2 -2.1 0.6
H 0.2 -2.0 -0.5
H -1.5 -1.9 -1.1
H -3.2 -0.4 -0.4
H 2.0 2.7 -0.2
H 3.3 1.2 -1.2
H 0.0 1.5 0.9

Product (Å), at 24.8 kcal/mol:
C -0.8 -1.6 -0.4
C -0.9 -0.1 -0.2
S -2.5 0.5 0.4
O -0.9 0.6 -1.4
N 1.5 0.2 0.1
P 2.7 1.3 0.2
C 0.2 0.5 0.7
Cl 0.2 -0.1 2.3
H -0.9 -2.1 0.6
H 0.2 -1.9 -0.8
H -1.5 -1.9 -1.1
H -3.2 -0.2 -0.5
H 2.2 2.6 -0.2
H 3.5 1.0 -0.9
H 0.0 1.6 0.7

Changing bonds at start, saddle and product (Å; atoms numbered as listed): O4–N5 1.50, 2.46, 2.87


COCC(C)(N)OC → CO.COCC(C)=N (loss of methanol)

Reactant (Å):
C -1.8 1.9 -1.2
O -0.8 1.0 -1.1
C -0.4 0.7 0.2
C 0.9 -0.1 0.3
C 1.3 -0.4 1.7
N 1.9 0.6 -0.4
O 0.7 -1.3 -0.5
C -0.5 -2.1 -0.3
H -2.1 2.0 -2.2
H -2.7 1.5 -0.6
H -1.6 2.8 -0.8
H -0.2 1.6 0.8
H -1.2 0.2 0.8
H 0.5 -1.0 2.2
H 2.2 -1.0 1.7
H 1.4 0.5 2.2
H 2.7 0.1 -0.4
H 1.6 0.9 -1.3
H -0.6 -2.3 0.8
H -0.3 -3.0 -0.8
H -1.3 -1.6 -0.6

Transition state (Å), 52.8 kcal/mol above it:
C -1.7 2.3 -1.9
O -0.5 1.6 -1.4
C -0.6 1.2 -0.1
C 0.6 0.4 0.3
C 0.7 0.1 1.8
N 1.6 0.3 -0.5
O 0.7 -1.8 -0.0
C 0.4 -3.0 0.6
H -1.5 2.5 -2.9
H -2.5 1.6 -1.8
H -1.8 3.2 -1.3
H -0.7 2.1 0.6
H -1.5 0.6 0.1
H -0.2 -0.4 2.2
H 1.6 -0.5 2.0
H 0.9 1.1 2.3
H 1.8 -0.8 -0.4
H 1.4 0.6 -1.4
H 1.4 -3.6 0.8
H -0.1 -3.7 -0.1
H -0.1 -2.9 1.5

Product (Å), at 5.6 kcal/mol:
C -1.2 3.2 -1.6
O -0.7 1.9 -1.4
C -1.2 1.4 -0.2
C -0.5 0.0 0.1
C -1.0 -0.7 1.3
N 0.4 -0.5 -0.6
O 1.4 -3.0 0.3
C 2.7 -2.7 0.8
H -0.8 3.5 -2.5
H -2.3 3.2 -1.7
H -0.9 3.9 -0.8
H -1.0 2.0 0.7
H -2.3 1.2 -0.2
H -2.1 -1.0 1.2
H -0.4 -1.6 1.5
H -1.0 -0.1 2.2
H 1.1 -2.2 -0.1
H 0.6 0.1 -1.4
H 3.4 -2.5 0.0
H 3.0 -3.6 1.3
H 2.6 -1.9 1.5

Changing bonds at start, saddle and product (Å; atoms numbered as listed): C4–O7 1.43, 2.28, 3.58; N6–H17 1.01, 1.08, 1.91; O7–H17 2.47, 1.60, 0.97